Computed barriers and reaction energies (gas phase, no zero-point energy; reactants and products apart; closed-shell steps only; from a machine-learned potential)

C1=C[C@:2]23S[C@:1]12[O:4][CH2:3]3.CC[SiH2:5]CCl → CC[Si@H:5](CCl)[O:4][C@H:1]1C=C[C:2](=[CH2:3])S1 (two become one): broken C1-C2, C3-O4, Si5-H6; formed C1-H6, O4-Si5; activation energy 52 ± 4 kJ/mol, energy change -544 ± 4 kJ/mol

CC(C)C(Br)[CH3:1].CO/[CH:3]=C/C=[CH2:2] → CO[C@@H:3](/C=C\[CH3:2])[CH2:1][C@H](Br)C(C)C (addition): broken C1-H4; formed C1-C3, H4-C2; activation energy 233 ± 4 kJ/mol, energy change -76 ± 4 kJ/mol

CC(C)C(Br)[CH3:1].CO/[CH:3]=C/C=[CH2:2] → CO[C@H:3](/C=C\[CH3:2])[CH2:1][C@H](Br)C(C)C (addition): broken C1-H4; formed C1-C3, H4-C2; activation energy 237 ± 9 kJ/mol, energy change -69 ± 4 kJ/mol

CC(C)[CH:1](C)Br.CO/C=C/[CH:3]=[CH2:2] → CO/C=C/[CH2:3][CH2:2][C:1](C)(Br)C(C)C (addition): broken C1-H4; formed C1-C2, H4-C3; activation energy 371 ± 4 kJ/mol, energy change -84 ± 4 kJ/mol

C/[CH:1]=C/C(CCl)=[C:2]=O → C[CH:1]1C=C(CCl)[C:2]1=O (ring closure (ring of 4)): formed C1-C2; activation energy 128 ± 2 kJ/mol, energy change 3 ± 2 kJ/mol

C/[CH:1]=[CH:2]/C(=[C:3]=O)[CH2:4][Cl:5] → C[C@H:1]1[C@H:2]([Cl:5])C(=[CH2:4])[C:3]1=O (rearrangement): broken C4-Cl5; formed C1-C3, C2-Cl5; activation energy 248 ± 9 kJ/mol, energy change 1 ± 2 kJ/mol

C/[CH:1]=[CH:2]/[C:3](CCl)=[C:4]=O → C[C@@H:1]1[C@@H:2]2[C@@:3]1(CCl)[C:4]2=O (rearrangement): formed C1-C3, C2-C4; activation energy 256 ± 2 kJ/mol, energy change 98 ± 2 kJ/mol

C/[CH:1]=C/C(=[C:2]=O)[CH2:3]Cl → C[CH2:1]/C=C1/[C:2](=O)[CH:3]1Cl (rearrangement): broken C3-H4; formed C1-H4, C2-C3; activation energy 275 ± 2 kJ/mol, energy change 134 ± 2 kJ/mol

ClCC(/[CH:2]=C/[CH3:1])=[C:3]=[O:4] → ClCC1=[C:3]([OH:4])[CH:2]1C=[CH2:1] (rearrangement): broken C1-H5; formed C2-C3, O4-H5; activation energy 300 ± 2 kJ/mol, energy change 177 ± 2 kJ/mol

CC(Br)C[C:1]#[CH:2].C[BH2:3] → CC(Br)C/[CH:1]=[CH:2]/[BH:3]C (addition): broken B3-H4; formed C1-H4, C2-B3; activation energy -7 ± 2 kJ/mol, energy change -213 ± 2 kJ/mol

CC(Br)C[C:1]#[CH:2].C[BH2:3] → CC(Br)C[C:1](=[CH2:2])[BH:3]C (addition): broken B3-H4; formed C1-B3, C2-H4; activation energy -5 ± 2 kJ/mol, energy change -209 ± 2 kJ/mol

CC(Br)C[C:1]#[CH:2].[CH3:3][BH2:4] → CC(Br)C/[C:1](=[CH:2]/[CH3:3])[BH2:4] (two become one): broken C3-B4; formed C1-B4, C2-C3; activation energy 64 ± 3 kJ/mol, energy change -166 ± 2 kJ/mol

C#CCC(Br)[CH3:1].[CH3:2][BH2:3] → C#CCC(Br)[CH2:1][BH2:3].[CH4:2] (exchange): broken C1-H4, C2-B3; formed C1-B3, H4-C2; activation energy 138 ± 2 kJ/mol, energy change -5 ± 2 kJ/mol

C#C[CH2:1]C(C)Br.[CH3:2][BH2:3] → C#C[C@H:1]([C@H](C)Br)[BH2:3].[CH4:2] (exchange): broken C1-H4, C2-B3; formed C1-B3, H4-C2; activation energy 148 ± 2 kJ/mol, energy change -9 ± 2 kJ/mol

C#CC[CH:2]([CH3:1])[Br:3].C[BH2:4] → C#CC[CH2:2][CH2:1][BH:4]C.[BrH:3] (exchange): broken C1-H5, C2-Br3, B4-H6; formed C1-B4, C2-H6, Br3-H5; activation energy 229 ± 2 kJ/mol, energy change -46 ± 2 kJ/mol

CC(C(N)N)[SH:3].Cn1c(=N)s[c:2](Br)[cH:1]1 → C[C@H](C(N)N)[S:3][C@@H:1]1N(C)C(=N)S[C@H:2]1Br (addition): broken S3-H4; formed C1-S3, C2-H4; activation energy 184 ± 4 kJ/mol, energy change -76 ± 4 kJ/mol

BrC[CH2:1]c1ccco1.[N+](#[CH:2])[O-:3] → BrC[CH:1](c1ccco1)[O:3]N=[CH2:2] (addition): broken C1-H4; formed C1-O3, H4-C2; activation energy 142 ± 9 kJ/mol, energy change -94 ± 3 kJ/mol

Br[CH2:1]Cc1ccco1.[N+](#[CH:2])[O-:3] → Br[CH:1](Cc1ccco1)/[CH:2]=N\[OH:3] (addition): broken C1-H4; formed C1-C2, H4-O3; activation energy 204 ± 3 kJ/mol, energy change -135 ± 3 kJ/mol

Br[CH2:1]Cc1ccco1.C#[N+:2][O-:3] → [CH][N:2]([CH:1](Br)Cc1ccco1)[OH:3] (addition): broken C1-H4; formed C1-N2, H4-O3; activation energy 340 ± 3 kJ/mol, energy change 53 ± 3 kJ/mol

BrCC[c:1]1c[cH:2]c[o:3]1.[N+](#[CH:4])[O-:5] → BrCC[C:1]1=C[CH:2](C=[O:3])[CH:4]=N[O:5]1 (two become one): broken C1-O3; formed C1-O5, C2-C4; activation energy 366 ± 3 kJ/mol, energy change -106 ± 3 kJ/mol